Isomers, calculated energies in kcal/mol (gas phase, electronic energies; best shapes found; ±0.6 kcal/mol)

isomer,energy
C#CC/C=C/CCl,0.0
C=C1CC1/C=C\Cl,3.5
C=C1CC1/C=C/Cl,4.3
ClC/C=C/C1C=C1,18.2

isomer,energy
C/N=C/C(=N)OC(C)=N,0.0
C/N=C\C(=N)OC(C)=N,6.5
CC1=NN(C)CC(=N)O1,7.3
C[C@H]1NN(C)[C@H](C#N)O1,18.4
CC(=O)NN(C)C=C=N,30.4

isomer,energy
C=CCC(SC)C(=C)C=N,0.0
CS[C@H]1C[C@@H]2CNC=C1C2,2.7
C=C[C@H]1[C@H](SC)[C@@]1(C)C=N,5.2
CS[C@H]1C[C@H]2CCC1=CN2,24.3

isomer,energy
C=CC(Cl)CN,0.0
NC/C=C/CCl,1.2
ClCCC1CN1,9.8
[NH3+]C/[C-]=C/CCl,68.5

isomer,energy
OCCC(CO)/C(Cl)=N/CF,0.0
OCC/C(CO)=C(/Cl)NCF,5.7
OCC[C@]1([C@@H](Cl)NCF)CO1,14.9

isomer,energy
CCn1cccc1OC,0.0
CCC1(OC)C=CC=N1,11.5
COC12C=CCN1CC2,24.7